Lowest calculated barriers found (electronic energies, gas phase; products apart; closed-shell steps only; machine-learned potential)

reactant: C=C(Cl)C(C)(COC)NC
product: C#CC(C)(COC)NC.Cl
reaction energy: 31 ± 1 kcal/mol
barrier: 73 ± 1 kcal/mol

reactant: C=C(Cl)C(C)(COC)NC
product: C/N=C(\C)COC.C=CCl
reaction energy: 19 ± 1 kcal/mol
barrier: 75 ± 1 kcal/mol

reactant: C=C(Cl)C(C)(COC)NC
product: C/N=C(/C)COC.C=CCl
reaction energy: 20 ± 1 kcal/mol
barrier: 79 ± 1 kcal/mol

reactant: C=C(Cl)C(C)(COC)NC
product: CN[C@@]1(C)COC[C@@]1(C)Cl
reaction energy: -20 ± 1 kcal/mol
barrier: 99 ± 1 kcal/mol

reactant: C=CC(=C)C(N)(N)C(C)=O
product: C=CC(=C)C(=N)C(C)=O.N
reaction energy: 12 ± 1 kcal/mol
barrier: 54 ± 1 kcal/mol

reactant: C=CC(=C)C(N)(N)C(C)=O
product: C=CC(=C)C(N)(N)C(=C)O
reaction energy: 13 ± 1 kcal/mol
barrier: 72 ± 1 kcal/mol

reactant: C=CC(=C)C(N)(N)C(C)=O
product: CC12CC(=CCO1)C2(N)N
reaction energy: 60 ± 1 kcal/mol
barrier: 75 ± 1 kcal/mol

reactant: C=CC(=C)C(N)(N)C(C)=O
product: C=C=C1CC(C)(O)C1(N)N
reaction energy: 23 ± 1 kcal/mol
barrier: 76 ± 1 kcal/mol

reactant: C=CC(=C)C(N)(N)C(C)=O
product: C=C=C1COC(C)C1(N)N
reaction energy: 17 ± 1 kcal/mol
barrier: 91 ± 1 kcal/mol

reactant: C=C=C=C1SSCOC1C
product: C=C=CC(=S)C(C)OC=S
reaction energy: -1 ± 1 kcal/mol
barrier: 49 ± 1 kcal/mol

reactant: C=C=C=C1SSCOC1C
product: CC1OCSCC#CC1=S
reaction energy: 5 ± 1 kcal/mol
barrier: 52 ± 1 kcal/mol

reactant: C=C=C=C1SSCOC1C
product: C=CC#CSSCOC=C
reaction energy: 13 ± 1 kcal/mol
barrier: 58 ± 1 kcal/mol

reactant: C=C=C=C1SSCOC1C
product: CC#CC1=C(C)OCSS1
reaction energy: -17 ± 1 kcal/mol
barrier: 62 ± 1 kcal/mol

reactant: C=C=C=C1SSCOC1C
product: C=C=C=C(C=C)SSCO
reaction energy: 8 ± 1 kcal/mol
barrier: 70 ± 1 kcal/mol

reactant: CCSC(O)CCPO
product: CCS.O=CCCPO
reaction energy: 15 ± 1 kcal/mol
barrier: 49 ± 1 kcal/mol

reactant: CCSC(O)CCPO
product: CCS/C=C/CPO.O
reaction energy: 13 ± 1 kcal/mol
barrier: 69 ± 1 kcal/mol

reactant: CCSC(O)CCPO
product: CCSC(O)CC.O=P
reaction energy: 26 ± 1 kcal/mol
barrier: 73 ± 1 kcal/mol

reactant: CCSC(O)CCPO
product: C=PO.CCSC(C)O
reaction energy: 18 ± 1 kcal/mol
barrier: 89 ± 2 kcal/mol

reactant: CCSC(O)CCPO
product: CCPO.CCSC=O
reaction energy: 7 ± 1 kcal/mol
barrier: 96 ± 1 kcal/mol